Easiest reactions found, calculated (electronic energies, gas phase; reactants and products apart; closed-shell steps only)

product, barrier, reaction energy (kcal/mol)

CC(=O)CB1C=C1
C/C(O)=C/B1C=C1	56.3 ± 0.5	2.7 ± 0.5  ([1,3] hydrogen shift)
C=CB=CC(C)=O	66.5 ± 0.5	10.9 ± 0.5
C=C/B=C/C(C)=O	66.5 ± 0.5	11.2 ± 0.5
C=C(O)CB1C=C1	68.4 ± 0.5	12.6 ± 0.5  ([1,3] hydrogen shift)
C#CBCC(C)=O	80.4 ± 2.1	7.8 ± 0.5
C=[B-]1C=[O+]C(=C)C1	85.5 ± 0.5	19.7 ± 0.5
Brc1ccncn1.C=C(Cl)C=O
O=C[C@@]1(Cl)C[C@H]2N=C[C@@H]1C(Br)=N2	23.6 ± 0.9	-10.7 ± 0.9  ([4+2] cycloaddition)
O=C[C@@]1(Cl)C[C@H]2C=N[C@@H]1N=C2Br	24.4 ± 0.8	-10.0 ± 0.8  ([4+2] cycloaddition)
ClC1=COC2N=CC=C(Br)N2C1	28.1 ± 0.9	2.9 ± 0.8  (cycloaddition)
ClC1=CO[C@@H]2N=CN=C(Br)[C@@H]2C1	30.8 ± 1.1	-2.7 ± 0.8  ([4+2] cycloaddition)
ClC1=CO[C@@H]2C(Br)=NC=N[C@@H]2C1	35.0 ± 0.9	0.6 ± 0.8  ([4+2] cycloaddition)
O=C[C@@]1(Cl)CN2C=N[C@@H]1C=C2Br	37.9 ± 0.9	9.0 ± 0.9  ([4+2] cycloaddition)
O=C[C@@]1(Cl)CN2C=C[C@]1(Br)N=C2	38.1 ± 0.9	12.2 ± 0.8  ([4+2] cycloaddition)
O/C=C(/Cl)Cc1cncnc1Br	40.3 ± 0.9	-16.9 ± 0.8  (addition)
O/C=C(/Cl)Cc1nccc(Br)n1	43.6 ± 0.9	-22.3 ± 0.8  (addition)
O/C=C(/Cl)Cc1cc(Br)ncn1	43.6 ± 0.9	-22.9 ± 0.8  (addition)
CCC1=C(C=O)C(=O)C1
C=C(CC)C(=C=O)C=O	24.5 ± 0.4	-2.5 ± 0.4  (ring opening)
C=C1CC(=O)/C1=C/OC	77.7 ± 0.5	18.0 ± 0.4  ([1,5] shift of a group)
CCC(=C=C=O)CC=O	82.8 ± 0.4	14.9 ± 0.4
C[C@@H]1CCC[C@H]1F
CC1=CCCC1.F	56.8 ± 0.5	11.1 ± 0.5  (loss of hydrogen fluoride)
CC1C=CCC1.F	61.4 ± 0.5	13.4 ± 0.5  (loss of hydrogen fluoride)
C=CCC(C)CF	94.2 ± 2.1	18.6 ± 0.5
C[C@@](N)(S)[C@H]1NO1
C[C@@]([NH3+])([S-])[C@H]1NO1	30.9 ± 0.5	18.1 ± 0.5  ([1,3] hydrogen shift)
CC(=N)S.N=CO	41.5 ± 2.1	-36.7 ± 0.5
FC(F)(F)OCC=S
FC(F)(F)O/C=C/S	53.9 ± 0.6	-0.1 ± 0.6
C=CSOC(F)(F)F	61.5 ± 2.1	10.1 ± 0.6  ([1,3] shift of a group)
C=CSF.O=C(F)F	62.1 ± 0.6	21.6 ± 0.6
FC1COC(F)(F)S1	75.7 ± 0.6	-6.6 ± 0.6
C=C=S.OC(F)(F)F	76.5 ± 0.6	11.0 ± 0.6